Loss of hydrogen sulfide, calculated barrier and reaction energy (gas phase, no zero-point energy; products apart; closed-shell steps only)

barrier, reaction energy in eV
COCC(=O)C(C)(O)S>>COCC(=O)C(C)=O.S  1.97 ± 0.03  0.54 ± 0.03
CC[C@@](S)(CCl)[C@H](C)O>>CC/C(=C/Cl)C(C)O.S  3.01 ± 0.03  0.94 ± 0.03
CC[Si@@H](O)[C@@H](S)NC>>CC[SiH](O)/C=N/C.S  1.23 ± 0.02  0.67 ± 0.02
C[C@@H]1NC[C@H]1S>>CC1C=CN1.S  3.49 ± 0.09  1.10 ± 0.02
C=CC(S)NC>>C=C/C=N/C.S  1.54 ± 0.02  0.42 ± 0.02
CC(CF)CCCN(N)S>>CC(CF)CC/C=N\N.S  2.15 ± 0.09  -0.03 ± 0.03